Computed activation energies (gas phase, electronic energies; relative to separate molecules; closed-shell steps only)

CC1=C(N=S)N1.FC1=[NH+][CH-]CS1
- C[C@]1([C@@H]2CSC(F)=[NH+]2)N/C1=N/[S-]: Ea = -3.9 ± 2.2 kcal/mol

CCC(CN)(OC)/C(O)=N\C
- CCC(CN)(OC)C(=O)NC: Ea = 29.4 ± 0.8 kcal/mol

C[C@]1(C[C@H](N)NN)NO1
- CNC(=O)CC(N)NN: Ea = 44.1 ± 2.1 kcal/mol
- C/C(CC(N)NN)=[NH+]/[O-]: Ea = 45.0 ± 0.6 kcal/mol
- CC1(C/C=N\N)NO1.N: Ea = 58.8 ± 0.6 kcal/mol
- CC1(C/C=N/N)NO1.N: Ea = 62.3 ± 0.6 kcal/mol
- C=C(CC(N)NN)NO: Ea = 65.7 ± 0.6 kcal/mol

CC1(C)CCN(CO)C=C1N
- C=O.CC1(C)CCNC=C1N: Ea = 42.0 ± 0.8 kcal/mol
- C=O.CC1(C)CCN=CC1N: Ea = 51.0 ± 0.8 kcal/mol

C=CC([SiH3])=S.CNOC(C)O
- CC(O)ON(C)C/C=C(/[SiH3])S: Ea = 10.8 ± 0.8 kcal/mol
- CC(O)ONCC/C=C(/[SiH3])S: Ea = 45.3 ± 0.8 kcal/mol
- C/C=C(/[SiH3])SOC(C)ONC: Ea = 47.8 ± 0.8 kcal/mol

C[C@H]1C(=S)C(C#N)=C(N)[C@@H]1C
- C[C@H]1C(=N)C(=C=N)C(=S)[C@@H]1C: Ea = 52.0 ± 0.8 kcal/mol

CC(C)CC(C)(C)[SiH2]O
- C=C(C)CC(C)C.O[SiH3]: Ea = 70.3 ± 0.6 kcal/mol
- CC(C)CC(C)C.O=[SiH2]: Ea = 71.1 ± 0.6 kcal/mol
- C=C(C)[SiH2]O.CC(C)C: Ea = 83.9 ± 2.1 kcal/mol

C[C@H]1[C@@H](Br)C[C@@]1(S)[C@H](C)N
- CC[C@@H](Br)CC(=S)[C@H](C)N: Ea = 63.5 ± 0.7 kcal/mol
- C[C@H](N)C(=S)[C@@H](C)[C@H](C)Br: Ea = 68.4 ± 0.7 kcal/mol
- CCN.C[C@@H]1C(=S)C[C@@H]1Br: Ea = 78.3 ± 0.8 kcal/mol

C[C@]1(N)OC(=O)ON[C@H]1N
- CC(=N)C(N)NOC(=O)O: Ea = 32.2 ± 0.7 kcal/mol
- C=C(N)C(N)NOC(=O)O: Ea = 34.3 ± 0.7 kcal/mol
- CC1(N)C=NOC(=O)O1.N: Ea = 56.6 ± 0.7 kcal/mol
- C[C@]1([C@H](N)NO)NC(=O)O1: Ea = 69.3 ± 0.7 kcal/mol
- C[C@@]12N[C@@](O)(ON[C@H]1N)O2: Ea = 75.0 ± 0.7 kcal/mol

C/C=C(\C)C1=CCC=C1P
- C/C=C(\C)C1=C(P)CC=C1: Ea = 29.9 ± 0.7 kcal/mol
- C/C=C(\C)C1=C(P)C=CC1: Ea = 30.6 ± 0.7 kcal/mol
- C/C=C(\C)C1=C2PC2CC1: Ea = 78.2 ± 0.8 kcal/mol
- CC1=C2CCC=C2PC1C: Ea = 91.9 ± 2.1 kcal/mol

C=NCC(=S)Cl.CC#COCl
- C=NCC(Cl)(Cl)SC(C)=C=O: Ea = 0.9 ± 2.1 kcal/mol
- C=NC/C(Cl)=[S+]\Cl.CC#C[O-]: Ea = 6.1 ± 2.1 kcal/mol
- C=C=C(OCl)SC(Cl)CN=C: Ea = 18.9 ± 0.8 kcal/mol
- C=C=C(OCl)C(S)(Cl)CN=C: Ea = 23.5 ± 0.8 kcal/mol

NC[CH+]C1CC1
- [NH2+]=CCC1CC1: Ea = 7.9 ± 0.4 kcal/mol
- [NH3+]CC=C1CC1: Ea = 23.2 ± 0.4 kcal/mol
- CC/C=C1\C[NH2+]1: Ea = 33.0 ± 0.4 kcal/mol